Computed reactions and their energies (gas phase, electronic energies; reactants and products apart; closed-shell steps only; machine-learned potential, ±0.6 kcal/mol)

# ON1CCC1=S

| product | reaction energy (kcal/mol) |
|---|---|
| OSC1=NCC1 | -13 |
| ON1CC=C1S | 19 |

# C=C(O)/C(=C\O)SNN

| product | reaction energy (kcal/mol) |
|---|---|
| C/C(O)=C(\C=O)SNN | -12 |
| C=C=C(C=O)SNN.O | 23 |
| C=C(O)C(=S)CO.N=N | 13 |
| NNSC1=C(O)CC1O | 11 |
| CC(=O)/C(=C\O)SNN | -18 |

# NC1=CC(S)P1S

| product | reaction energy (kcal/mol) |
|---|---|
| NC(/C=C/S)=P\S | -1 |
| N[C@@]12C[C@H](S)P1S2 | -1 |
| N/C(=C/C=S)PS | -4 |
| N/C(CC=S)=P\S | 1 |

# BC(=C)C1CN=N1

| product | reaction energy (kcal/mol) |
|---|---|
| BC(=C)C=C.N#N | -60 |
| BC(=C)/C=N/N=C | -13 |
| C=C1BN2NCC12 | -4 |
| C=N[N+]1=CC(=C)[BH2-]1 | -18 |
| C=C1BN2CC1N2 | -7 |

# C1=C2OC12.CNC#CCF

| product | reaction energy (kcal/mol) |
|---|---|
| C=C=C(NC)C1(F)C=CO1 | -88 |

# N#CC(F)C=O.O=C(O)C1=CN(O)O1

| product | reaction energy (kcal/mol) |
|---|---|
| O=CC(F)=C=NC1(C(=O)O)CN(O)O1 | -7 |

# CC(=O)/C=C(\O)Oc1ccccc1

| product | reaction energy (kcal/mol) |
|---|---|
| CC(=O)C=C=O.O=C1C=CC=CC1 | 26 |
| CC(=O)C=C=O.Oc1ccccc1 | 7 |
| CC(=O)CC(=O)Oc1ccccc1 | -20 |

# CN(C)C1([SiH3])OC(=O)S1

| product | reaction energy (kcal/mol) |
|---|---|
| CN(C)C(=O)[SiH3].O=C=S | -16 |
| CN(C)C([SiH3])=S.O=C=O | -22 |

# C=C(C)/C(O)=C/C(=O)CC#CC

| product | reaction energy (kcal/mol) |
|---|---|
| C=C(C)C(=O)/C=C(\O)CC#CC | 1 |
| CC#CCC(=O)C1C(=O)C1(C)C | 27 |

# CNC(=O)CC#CN

| product | reaction energy (kcal/mol) |
|---|---|
| C/N=C(/O)CC#CN | 17 |
| C=C=CN.CN=C=O | 20 |
| CN/C(O)=C\C#CN | 20 |
| CNC(=O)CC=C=N | -10 |
| CC#CN.CN=C=O | 19 |

# C=CSCCF.[PH2]#[N+]/C=C\[S-]

| product | reaction energy (kcal/mol) |
|---|---|
| C=C(S/C=C\NP)SCCF | -32 |

# CC(F)C(=O)C#CF

| product | reaction energy (kcal/mol) |
|---|---|
| C=CF.O=C=C=CF | 8 |
| CC1C(=O)C1=C(F)F | -3 |
| C=CC(=O)C#CF.F | 11 |
| C/C(F)=C(\O)C#CF | 8 |